Computed reactions and their energies (gas phase, electronic energies; products apart; machine-learned potential, ±0.8 kcal/mol)

{
 "reactant": "C=CC(C/C(C)=C\\Br)C(=O)O",
 "reactions_kcal_mol": [
  {
   "product": "C=C(C)C(Br)C/C=C/C(=O)O",
   "reaction_energy": -4.2,
   "type": "[3,3] sigmatropic shift"
  },
  {
   "product": "C=C1C[C@H](C(=O)O)[C@H](C)[C@H]1Br",
   "reaction_energy": -19.7
  },
  {
   "product": "C=C[C@H]1C[C@](C)(CBr)OC1=O",
   "reaction_energy": -11.1
  },
  {
   "product": "C=C[C@H]1CC(=C)[C@H](Br)C1(O)O",
   "reaction_energy": 8.4
  },
  {
   "product": "C=CC(=C=O)C/C(C)=C\\Br.O",
   "reaction_energy": 33.7,
   "type": "loss of water"
  }
 ]
}